Computed reactions, easiest found (gas phase, electronic energies; products apart; closed-shell steps only; from a machine-learned potential)

# COC(=O)COC(=O)CC(C)C

| product | barrier (kcal/mol) | reaction energy (kcal/mol) | kind |
|---|---|---|---|
| COC(=O)CO/C(O)=C\C(C)C | 78.4 ± 0.5 | +31.0 ± 0.5 | [1,3] hydrogen shift |
| CC(C)C=C=O.COC(=O)CO | 79.0 ± 0.5 | +38.9 ± 0.5 |  |
| COC(=O)CO/C(O)=C/C(C)C | 82.3 ± 0.5 | +28.0 ± 0.5 | [1,3] hydrogen shift |
| C=CC.COC(=O)COC(C)=O | 107.1 ± 0.5 | +24.5 ± 0.5 | loss of propene |
| COC(=O)COCC(C)C.[C-]#[O+] | 109.2 ± 0.5 | +26.6 ± 0.5 | loss of carbon monoxide |
| COC(=O)CO[C@@H]1C[C@H](C)CO1 | 111.8 ± 2.1 | +19.6 ± 0.5 |  |